Calculated reaction path (gas phase, no zero-point energy; ±0.6 kcal/mol)

CC(C)/N=C1\CCN1 → C=[NH+]C(=C)[N-]C(C)C (ring opening)

Reactant (Å):
C 0.19 -0.61 2.39
C -0.14 0.33 1.24
C -1.07 1.44 1.70
N -0.79 -0.43 0.18
C -0.27 -0.38 -0.97
C 0.97 0.20 -1.65
C 0.57 -0.70 -2.84
N -0.70 -0.97 -2.15
H 0.67 -0.07 3.21
H -0.72 -1.08 2.75
H 0.87 -1.40 2.06
H 0.79 0.79 0.88
H -0.63 2.01 2.52
H -1.30 2.12 0.88
H -2.01 1.01 2.05
H 0.91 1.27 -1.85
H 1.92 -0.04 -1.17
H 1.21 -1.57 -2.95
H 0.45 -0.21 -3.80
H -1.21 -1.84 -2.18

Transition state (Å), 56 kcal/mol above it:
C 0.14 -0.20 2.29
C -0.22 0.68 1.09
C -1.27 1.71 1.47
N -0.77 -0.16 0.03
C 0.06 -0.62 -0.83
C 1.47 -0.47 -1.07
C 0.10 -0.82 -3.04
N -0.43 -1.39 -1.95
H 0.52 0.41 3.11
H -0.74 -0.74 2.63
H 0.90 -0.93 2.02
H 0.68 1.20 0.76
H -0.91 2.36 2.26
H -1.52 2.32 0.60
H -2.18 1.21 1.81
H 2.09 0.12 -0.40
H 1.96 -1.28 -1.58
H 0.36 -1.41 -3.90
H -0.02 0.25 -3.13
H -0.48 -2.40 -1.87

Product (Å), at 44 kcal/mol:
C 0.33 -0.24 2.11
C -0.33 0.71 1.11
C -1.58 1.33 1.71
N -0.69 -0.00 -0.10
C 0.31 -0.23 -0.94
C 1.66 0.01 -0.99
C 0.21 -1.40 -3.11
N -0.31 -0.92 -2.05
H 0.64 0.31 3.01
H -0.37 -1.01 2.41
H 1.21 -0.72 1.68
H 0.38 1.51 0.86
H -1.35 1.88 2.62
H -2.04 2.01 0.99
H -2.30 0.55 1.95
H 2.15 0.49 -0.16
H 2.25 -0.22 -1.86
H -0.42 -1.88 -3.84
H 1.28 -1.32 -3.24
H -1.31 -0.98 -1.85

Bond lengths, start to saddle to product (Å; atoms in order): C6-C7 1.55, 2.42, 2.93